Calculated barriers for different R in [R]C=CC=O with dimethylborane (addition) (electronic energies, gas phase; relative to separate molecules; lowest routes found; ±3 kJ/mol)

R = cyclobutyl: CBC.O=C/C=C/C1CCC1 → CB(C)C(/C=C\O)C1CCC1

R,barrier relative to R = H / kJ/mol,reaction energy / kJ/mol
dihydroxyboryl,-13,-110
4-chlorophenyl,-2,-88
H,0,-106
cyclobutyl,+9,-91
dimethylphosphino,+11,-104
(R = H: 148 kJ/mol)